Computed reactions, easiest found (gas phase, electronic energies; products apart; closed-shell steps only; ±0.6 kcal/mol)

{
 "reactant": "CC1(C)CCC(CN)N1",
 "reactions_kcal_mol": [
  {
   "product": "CC(C)(N)CC/C=C/N",
   "barrier": 68.3,
   "reaction_energy": 9.5
  },
  {
   "product": "CC1(C)CCC=N1.[CH2-][NH3+]",
   "barrier": 70.3,
   "reaction_energy": 80.5
  },
  {
   "product": "CC1(C)CC[C-](C[NH3+])N1",
   "barrier": 75.0,
   "reaction_energy": 71.7,
   "type": "[1,3] hydrogen shift"
  },
  {
   "product": "C=C(C)CCC(N)CN",
   "barrier": 82.7,
   "reaction_energy": 13.6
  },
  {
   "product": "C.CC1=NC(CN)CC1",
   "barrier": 97.3,
   "reaction_energy": 7.9,
   "type": "loss of methane"
  },
  {
   "product": "CCC(C)(C)/N=C/CN",
   "barrier": 107.1,
   "reaction_energy": 12.5
  }
 ]
}